Computed barriers and reaction energies (gas phase, no zero-point energy; products in contact; from a machine-learned potential, ±0.018 eV)

[SiH3]/[CH:1]=[O+]/[CH2:2][O:3][CH3:4]>>[O:3]=[CH2:4].[SiH3][CH2:1][O+]=[CH2:2]
broken C2-O3, C4-H5; formed C1-H5
activation energy 0.86 eV; ΔE = 0.40 eV

[SiH3]/[CH:1]=[O+]/CO[CH3:2]>>[SiH3][CH2:1]OC[O+]=[CH2:2]
broken C2-H3; formed C1-H3
activation energy 1.07 eV; ΔE = 0.30 eV

[SiH3]/C=[O+:1]/[CH2:2][O:3][CH3:4]>>[CH2:2]=[O:3].[SiH3]/C=[O+:1]/[CH3:4]
broken O1-C2, O3-C4; formed O1-C4
activation energy 2.52 eV; ΔE = 0.24 eV